Calculated reaction path (gas phase, no zero-point energy; machine-learned potential, ±0.03 eV)

CCCC(C#N)C(N)N → CCCC=C=N.N=CN

Reactant (Å):
C 1.31 -2.32 -1.55
C 0.99 -0.84 -1.46
C 0.21 -0.49 -0.20
C -0.15 0.99 -0.11
C -1.13 1.33 -1.15
N -1.94 1.59 -1.93
C -0.73 1.43 1.27
N 0.26 1.31 2.33
N -1.92 0.71 1.68
H 1.89 -2.55 -2.44
H 0.39 -2.91 -1.58
H 1.88 -2.65 -0.68
H 0.42 -0.53 -2.34
H 1.92 -0.26 -1.48
H -0.69 -1.10 -0.16
H 0.81 -0.75 0.68
H 0.74 1.59 -0.29
H -1.01 2.48 1.17
H 0.13 0.45 2.85
H 1.20 1.34 1.98
H -2.72 1.01 1.14
H -1.81 -0.28 1.56

Transition state (Å), 1.97 eV above it:
C 1.99 -2.18 -1.96
C 1.40 -0.78 -1.92
C 0.68 -0.47 -0.60
C 0.09 0.91 -0.52
C -1.21 1.13 -0.82
N -2.39 1.30 -0.90
C -1.35 1.40 2.05
N -0.70 0.81 3.07
N -2.55 1.10 1.65
H 2.50 -2.37 -2.89
H 1.21 -2.93 -1.84
H 2.70 -2.32 -1.14
H 0.69 -0.64 -2.74
H 2.19 -0.04 -2.07
H -0.11 -1.21 -0.46
H 1.39 -0.63 0.22
H 0.76 1.76 -0.57
H -0.87 2.27 1.62
H -1.02 -0.09 3.40
H 0.28 1.00 3.18
H -2.71 1.29 0.53
H -2.95 0.25 2.03

Product (Å), at 1.22 eV:
C 2.37 -1.75 -2.81
C 1.62 -0.46 -2.53
C 0.98 -0.46 -1.14
C 0.25 0.82 -0.84
C -1.05 0.88 -0.64
N -2.27 0.93 -0.55
C -1.69 0.79 2.90
N -1.40 0.85 4.24
N -2.83 0.68 2.35
H 2.83 -1.74 -3.80
H 1.70 -2.61 -2.77
H 3.16 -1.91 -2.08
H 0.84 -0.30 -3.27
H 2.30 0.39 -2.60
H 0.28 -1.30 -1.07
H 1.75 -0.64 -0.39
H 0.80 1.75 -0.81
H -0.81 0.90 2.26
H -2.11 0.58 4.90
H -0.45 0.71 4.53
H -2.65 0.83 0.40
H -3.58 0.59 3.03

Bond lengths, start to saddle to product (Å; atoms in order): C4–C7 1.56, 2.98, 4.21; N9–H21 1.01, 1.15, 1.96; N6–H21 3.22, 1.47, 1.03